Calculated reactions, lowest barriers found (gas phase, electronic energies; products apart, ions in contact; machine-learned potential, ±3 kJ/mol)

**NCC[C@](N)(Br)[C@H](F)CO**

| product | reaction energy (kJ/mol) | barrier (kJ/mol) |
|---|---|---|
| NCCC(=[NH2+])C(F)CO.[Br-] | 27 | 76 |
| NCC[C@H](N)[C@](F)(Br)CO | 13 | 238 |
| C=C[C@](N)(Br)[C@H](F)CO.N | 67 | 269 |
| F.NCCC(N)(Br)/C=C/O | 44 | 281 |
| Br.NC/C=C(/N)C(F)CO | 87 | 328 |
| C=C(F)C(N)(Br)CCN.O | 57 | 333 |
| C=O.NCCC(N)(Br)CF | 88 | 441 |